Computed reactions and barriers (gas phase, no zero-point energy; relative to separate molecules; from a machine-learned potential, ±0.8 kcal/mol)

reactant: COCCN=[C:1]=S.C[N:2](C)C
product: COCC/N=[C:1](\[S-])[N+:2](C)(C)C
bonds: formed C1-N2
reaction energy: -0.6 kcal/mol
barrier: 7.0 kcal/mol